Lowest calculated barriers found (electronic energies, gas phase; products apart; ±2 kJ/mol)

**CCC(=N)NSC**
* C=S.CCC(=N)N, reaction energy 72 kJ/mol, activation energy 161 kJ/mol
* CC/C(NC)=[NH+]/[S-], reaction energy 16 kJ/mol, activation energy 266 kJ/mol  ([1,4] shift of a group)
* C/C=C(/N)NSC, reaction energy 42 kJ/mol, activation energy 273 kJ/mol  ([1,3] hydrogen shift)
* CC.CSN=C=N, reaction energy 102 kJ/mol, activation energy 396 kJ/mol  (loss of ethane)